Calculated reactions, lowest barriers found (electronic energies, gas phase; relative to separate molecules; products apart, ions in contact; machine-learned potential)

From C[C@@H]1O[C@H]1OP.S=NOC1CC1

| product | barrier (kcal/mol) | reaction energy (kcal/mol) |
|---|---|---|
| C[C@@H]1O[C@H]1[O+]=P.[S-]NOC1CC1 | 23.4 ± 2.2 | 16.7 ± 2.2 |
| C[C@@H]1O[C@H]1O[PH-].N#[S+].OC1CC1 | 40.7 ± 0.9 | -0.4 ± 2.2 |


From CCPN(COC)NC

| product | barrier (kcal/mol) | reaction energy (kcal/mol) |
|---|---|---|
| CC[P-]N(COC)[NH2+]C | 46.6 ± 0.6 | 42.6 ± 0.6 |
| C=NNC.CCPOC | 57.4 ± 0.6 | 8.1 ± 0.6 |
| C=N.CCPNCOC | 80.0 ± 0.6 | -3.4 ± 0.6 |


From CN1CCOC(C)(N)O1

| product | barrier (kcal/mol) | reaction energy (kcal/mol) |
|---|---|---|
| CC(=N)ON(C)CCO | 51.9 ± 0.7 | 4.4 ± 0.6 |
| CC(=N)OCCN(C)O | 58.0 ± 0.6 | 6.8 ± 0.6 |
| C=NCCOC(C)(N)O | 62.1 ± 0.6 | -21.1 ± 0.6 |
| C=C1OCCN(C)O1.N | 82.5 ± 0.6 | 26.8 ± 0.6 |
| C=CN(C)OC(C)(N)O | 87.5 ± 0.7 | 7.0 ± 0.6 |


From C/N=C(\O)F.SCC1=NC1

| product | barrier (kcal/mol) | reaction energy (kcal/mol) |
|---|---|---|
| C=N[C@@](O)(F)N1C[C@@H]1CS | 25.2 ± 0.7 | -26.6 ± 0.7 |


From C=C/N=C\C#CC(=C)C

| product | barrier (kcal/mol) | reaction energy (kcal/mol) |
|---|---|---|
| C=C(C)C1=C=CN=CC1 | 38.3 ± 0.7 | 10.4 ± 0.6 |


From C=C(ONC)C(Cl)CC

| product | barrier (kcal/mol) | reaction energy (kcal/mol) |
|---|---|---|
| C=N.CCC(Cl)C(C)=O | 27.9 ± 0.7 | -29.7 ± 0.6 |
| C=C(/C=C\C)ONC.Cl | 59.7 ± 0.6 | 17.6 ± 0.6 |
| C=C.CNO/C(C)=C/Cl | 62.4 ± 0.6 | 27.6 ± 0.6 |


From CC1(F)OCS1

| product | barrier (kcal/mol) | reaction energy (kcal/mol) |
|---|---|---|
| C=S.CC(=O)F | 38.5 ± 0.5 | -0.4 ± 0.5 |
| C=O.CC(F)=S | 43.1 ± 0.4 | 13.7 ± 0.5 |
| C=C1OCS1.F | 53.0 ± 0.4 | 20.4 ± 0.4 |
| CC1=[S+][CH-]O1.F | 53.8 ± 0.4 | 49.8 ± 0.5 |


From C=NC1=C(Cl)OCC(C)O1

| product | barrier (kcal/mol) | reaction energy (kcal/mol) |
|---|---|---|
| C[C@@H]1CO[C@]2(Cl)CN=C2O1 | 39.4 ± 0.7 | 4.3 ± 0.7 |
| C=CCO/C(Cl)=C(\O)N=C | 69.2 ± 0.7 | 15.2 ± 0.7 |
| C=NC(=O)C(Cl)O/C=C/C | 69.4 ± 0.7 | 1.2 ± 0.7 |